Lowest calculated barriers found (gas phase, no zero-point energy; reactants and products apart; closed-shell steps only)

Reactions of N#CN1CSC1.O=CC1CC1=O
→ N=C(O/C=C1/CC1=O)N1CSC1: barrier 33.7 ± 0.8 kcal/mol; ΔE = -3.6 ± 0.8 kcal/mol

Reactions of CCN1OCOC1=O
→ C=C.OC1=NOCO1: barrier 59.6 ± 0.6 kcal/mol; ΔE = 39.9 ± 0.6 kcal/mol
→ C/C=N/C(=O)OCO: barrier 63.4 ± 2.1 kcal/mol; ΔE = -28.9 ± 0.6 kcal/mol
→ C=O.CC=N.O=C=O: barrier 71.1 ± 0.6 kcal/mol; ΔE = -17.7 ± 0.6 kcal/mol
→ C=C.O=C1NOCO1: barrier 77.2 ± 0.6 kcal/mol; ΔE = 27.1 ± 0.6 kcal/mol
→ CCN(C=O)OC=O: barrier 79.6 ± 0.6 kcal/mol; ΔE = 1.9 ± 0.6 kcal/mol

Reactions of C=C(S)CO
→ CC(=S)CO: barrier 56.1 ± 0.4 kcal/mol; ΔE = -6.2 ± 0.4 kcal/mol
→ CC1(S)CO1: barrier 66.3 ± 0.4 kcal/mol; ΔE = 9.7 ± 0.3 kcal/mol
→ C=C=CO.S: barrier 91.2 ± 0.4 kcal/mol; ΔE = 34.1 ± 0.4 kcal/mol
→ C=CS.C=O: barrier 92.1 ± 0.3 kcal/mol; ΔE = 21.7 ± 0.3 kcal/mol

Reactions of COCC(F)(O[SiH2]C)C(C)C
→ CO/C=C(\O[SiH2]C)C(C)C.F: barrier 51.7 ± 0.8 kcal/mol; ΔE = 18.4 ± 0.8 kcal/mol
→ C.CC(C)[C@@]1(F)CO[Si@H](C)O1: barrier 70.1 ± 0.8 kcal/mol; ΔE = -41.6 ± 0.8 kcal/mol
→ CO[Si@@H](C)O[C@@](C)(F)C(C)C: barrier 74.3 ± 0.8 kcal/mol; ΔE = -45.4 ± 0.8 kcal/mol
→ CO/C=C(\F)C(C)C.C[SiH2]O: barrier 76.1 ± 0.8 kcal/mol; ΔE = 24.3 ± 0.8 kcal/mol
→ COCC(F)=C(C)C.C[SiH2]O: barrier 77.1 ± 0.8 kcal/mol; ΔE = 22.9 ± 0.8 kcal/mol
→ CO[Si@@H](C)O[C@](C)(F)C(C)C: barrier 78.7 ± 0.8 kcal/mol; ΔE = -46.1 ± 0.8 kcal/mol
→ C.C[SiH2]OC(F)(C=O)C(C)C: barrier 90.2 ± 2.1 kcal/mol; ΔE = 2.2 ± 0.8 kcal/mol

Reactions of CO[C@@H]1NP[C@@H](O)CO1
→ COPC(O)COC=N: barrier 57.0 ± 0.6 kcal/mol; ΔE = 3.5 ± 0.6 kcal/mol
→ COC1NP=CCO1.O: barrier 58.4 ± 0.6 kcal/mol; ΔE = 6.9 ± 0.6 kcal/mol
→ CO/C=N/PC(O)CO: barrier 59.6 ± 0.6 kcal/mol; ΔE = 2.8 ± 0.6 kcal/mol
→ COC1N[PH](O)=CCO1: barrier 72.9 ± 0.7 kcal/mol; ΔE = 0.6 ± 0.6 kcal/mol
→ COC1NPC=CO1.O: barrier 75.2 ± 0.6 kcal/mol; ΔE = 12.3 ± 0.6 kcal/mol
→ C=C(O)PNC(O)OC: barrier 82.5 ± 0.7 kcal/mol; ΔE = 5.8 ± 0.6 kcal/mol
→ COC(NPC=O)OC: barrier 95.8 ± 0.6 kcal/mol; ΔE = 12.8 ± 0.6 kcal/mol

Reactions of CC1=COC1(Cl)Cl
→ CC(C=O)=C(Cl)Cl: barrier 29.3 ± 0.5 kcal/mol; ΔE = -24.5 ± 0.5 kcal/mol
→ CC1=C(Cl)OC1Cl: barrier 57.6 ± 0.5 kcal/mol; ΔE = -3.5 ± 0.5 kcal/mol
→ C#CC.O=C(Cl)Cl: barrier 60.0 ± 0.5 kcal/mol; ΔE = 4.0 ± 0.5 kcal/mol